Lowest calculated barriers found (gas phase, no zero-point energy; ±0.6 kcal/mol)

reaction, reaction energy, barrier (kcal/mol)
C1=CC(c2cccs2)C=C1 >> C1=CCC(c2cccs2)=C1  -7.0  26.6
SC1C=CC=C1 >> SC1=CC=CC1  -2.7  28.1
SC1C=CC=C1 >> C1=C[C@@H]2S[C@@H]2C1  -0.8  44.5
C1=CC(c2ccncc2)C=C1 >> C1=CCC(c2ccncc2)=C1  -5.7  26.9